CC1CO1 with 15 partners: lowest computed barriers found (gas phase, electronic energies; relative to separate molecules; closed-shell steps only)

barrier and reaction energy in kJ/mol
hydrogen fluoride → CC(F)CO   171 ± 2   -110 ± 2
hydrogen bromide → CC(Br)CO   99 ± 2   -140 ± 2
vinyl alcohol → C=COCC(C)O   198 ± 1   -124 ± 1
formonitrile oxide → C[C@H]1O[C@@H]1/C=N\O   179 ± 2   -150 ± 2
phosphine → CC1C[PH3]O1   221 ± 1   -60 ± 1
hydrogen chloride → CC(Cl)CO   121 ± 2   -131 ± 1
silane → CCCO[SiH3]   221 ± 2   -262 ± 1
phosphoric acid → CC(CO)OP(=O)(O)O   133 ± 3   -121 ± 3
hydroxyborane → CCCOBO   145 ± 2   -316 ± 2
methanethiol → CSCC(C)O   211 ± 2   -157 ± 2
nitrone → CN(O)CCC1CO1   179 ± 2   -87 ± 2
water → CC(O)CO   200 ± 1   -106 ± 1
hydrogen sulfide → CC(S)CO   184 ± 2   -138 ± 1
performic acid → CC(COC=O)OO   199 ± 1   -144 ± 1
aniline → CC(O)CNc1ccccc1   202 ± 3   -130 ± 3